Computed reactions, easiest found (electronic energies, gas phase; reactants and products apart; closed-shell steps only)

reactant: C=C/C(F)=C(/F)ON
product: C=CC(N)(F)C(=O)F
barrier: 0.66 ± 0.09 eV
reaction energy: -2.89 ± 0.02 eV

reactant: C=C/C(F)=C(/F)ON
product: NC/C=C(/F)C(=O)F
barrier: 0.75 ± 0.09 eV
reaction energy: -2.57 ± 0.02 eV

reactant: C=C/C(F)=C(/F)ON
product: NOC1(F)CC=C1F
barrier: 1.84 ± 0.02 eV
reaction energy: +0.04 ± 0.03 eV

---

reactant: CP(C)/C(=C/[C@@H](S)Br)[C@H](Cl)Br
product: Br.CP(C)/C(=C/C=S)C(Cl)Br
barrier: 1.46 ± 0.03 eV
reaction energy: +0.71 ± 0.03 eV

reactant: CP(C)/C(=C/[C@@H](S)Br)[C@H](Cl)Br
product: Br.CP(C)C(/C=C/S)=C(/Cl)Br
barrier: 1.68 ± 0.03 eV
reaction energy: +0.77 ± 0.03 eV

reactant: CP(C)/C(=C/[C@@H](S)Br)[C@H](Cl)Br
product: Br.CP(C)C(/C=C(/S)Br)=C/Cl
barrier: 2.34 ± 0.03 eV
reaction energy: +0.61 ± 0.03 eV

reactant: CP(C)/C(=C/[C@@H](S)Br)[C@H](Cl)Br
product: CP(C)C(/C=C(\S)Br)=C/Br.Cl
barrier: 2.45 ± 0.03 eV
reaction energy: +0.49 ± 0.03 eV

reactant: CP(C)/C(=C/[C@@H](S)Br)[C@H](Cl)Br
product: CP(C)[C@@H]([C@@H]1S[C@H]1Br)[C@H](Cl)Br
barrier: 2.59 ± 0.03 eV
reaction energy: -0.11 ± 0.03 eV

---

reactant: CNC1(N)CN1.CO/C(F)=N/O
product: CO[C@@](F)(NO)N(C)[C@]1(N)CN1
barrier: 1.62 ± 0.04 eV
reaction energy: -0.63 ± 0.04 eV

---

reactant: O=CC1=COC(F)N=C1
product: O=CC(C=O)=C/N=C\F
barrier: 0.87 ± 0.03 eV
reaction energy: +0.52 ± 0.03 eV

reactant: O=CC1=COC(F)N=C1
product: O=CC1=CN=COC1F
barrier: 2.24 ± 0.03 eV
reaction energy: -0.09 ± 0.03 eV

reactant: O=CC1=COC(F)N=C1
product: O=CC1=CN=C(F)OC1
barrier: 2.44 ± 0.03 eV
reaction energy: +0.14 ± 0.03 eV

reactant: O=CC1=COC(F)N=C1
product: O=C[C@@H]1[C@H]2N=C(F)O[C@@H]12
barrier: 2.71 ± 0.03 eV
reaction energy: +0.66 ± 0.03 eV

reactant: O=CC1=COC(F)N=C1
product: O=CC1=COC(F)=[NH+][CH-]1
barrier: 3.76 ± 0.03 eV
reaction energy: +2.18 ± 0.03 eV

---

reactant: CCN1C=NCCC1(C)F
product: CCN1C=NCC=C1C.F
barrier: 2.01 ± 0.03 eV
reaction energy: +0.79 ± 0.03 eV

reactant: CCN1C=NCCC1(C)F
product: C=C.CC1(F)CCNC=N1
barrier: 3.02 ± 0.03 eV
reaction energy: +0.98 ± 0.03 eV

reactant: CCN1C=NCCC1(C)F
product: CCN1[C]NCCC1(C)F
barrier: 3.11 ± 0.03 eV
reaction energy: +1.06 ± 0.03 eV

reactant: CCN1C=NCCC1(C)F
product: C=C.CC1(F)CCN=CN1
barrier: 3.72 ± 0.03 eV
reaction energy: +0.90 ± 0.03 eV

---

reactant: CC1=NC(=O)C(Cl)(CO)C1
product: C=O.CC1=NC(O)=C(Cl)C1
barrier: 2.02 ± 0.03 eV
reaction energy: +1.55 ± 0.03 eV

reactant: CC1=NC(=O)C(Cl)(CO)C1
product: C[C@@]12C[C@@](Cl)(CO1)C(=O)N2
barrier: 2.21 ± 0.03 eV
reaction energy: -0.25 ± 0.03 eV

reactant: CC1=NC(=O)C(Cl)(CO)C1
product: CC1=NC(=O)C(CO)=C1.Cl
barrier: 2.68 ± 0.03 eV
reaction energy: +0.93 ± 0.03 eV

reactant: CC1=NC(=O)C(Cl)(CO)C1
product: C[C@@H]1C[C@@](Cl)(C=O)C(O)=N1
barrier: 2.94 ± 0.03 eV
reaction energy: +0.20 ± 0.03 eV

reactant: CC1=NC(=O)C(Cl)(CO)C1
product: C=C(C)/N=C1/OC1(Cl)CO
barrier: 3.22 ± 0.03 eV
reaction energy: +2.41 ± 0.03 eV

reactant: CC1=NC(=O)C(Cl)(CO)C1
product: CC(/C=C(/Cl)CO)N=C=O
barrier: 3.47 ± 0.03 eV
reaction energy: +0.67 ± 0.03 eV

reactant: CC1=NC(=O)C(Cl)(CO)C1
product: CC1=CC(Cl)(CO)C(=O)N1
barrier: 3.51 ± 0.03 eV
reaction energy: -0.09 ± 0.03 eV

reactant: CC1=NC(=O)C(Cl)(CO)C1
product: C=O.CC1=NC(=O)C(Cl)C1
barrier: 4.17 ± 0.03 eV
reaction energy: +1.06 ± 0.03 eV

reactant: CC1=NC(=O)C(Cl)(CO)C1
product: CC1=CC(Cl)(CO)C(O)=N1
barrier: 4.46 ± 0.03 eV
reaction energy: +0.49 ± 0.03 eV

---

reactant: CCCCB(N)CC
product: C=C.CCCCBN
barrier: 2.71 ± 0.02 eV
reaction energy: +1.44 ± 0.02 eV

reactant: CCCCB(N)CC
product: CC.NB1CCCC1
barrier: 2.82 ± 0.02 eV
reaction energy: +0.30 ± 0.02 eV

reactant: CCCCB(N)CC
product: CC.CCCCB=N
barrier: 3.45 ± 0.02 eV
reaction energy: +1.28 ± 0.02 eV

reactant: CCCCB(N)CC
product: CCB=N.CCCC
barrier: 3.82 ± 0.03 eV
reaction energy: +1.30 ± 0.02 eV

reactant: CCCCB(N)CC
product: C=C.CCB(N)CC
barrier: 4.03 ± 0.09 eV
reaction energy: +1.10 ± 0.02 eV

---

reactant: C=CC(=N)SF.OCN1[C@@H]2O[C@@H]21
product: N/C(=C\COCN1[C@@H]2O[C@@H]21)SF
barrier: 1.30 ± 0.04 eV
reaction energy: -0.66 ± 0.04 eV

reactant: C=CC(=N)SF.OCN1[C@@H]2O[C@@H]21
product: N/C(=C\C[C@@]12O[C@@H]1N2CO)SF
barrier: 1.65 ± 0.04 eV
reaction energy: -0.97 ± 0.04 eV

reactant: C=CC(=N)SF.OCN1[C@@H]2O[C@@H]21
product: C=C[C@@](N)(OCN1[C@@H]2O[C@@H]21)SF
barrier: 1.92 ± 0.04 eV
reaction energy: -0.45 ± 0.04 eV